Calculated reactions (gas phase, electronic energies; reactants and products apart; closed-shell steps only; from a machine-learned potential)

reactant: CSC[C@@H:1](C)[C@H:2](C)[Cl:3]
product: CSC/[C:1](C)=[CH:2]/C.[ClH:3]
bonds: broken C1-H4, C2-Cl3; formed Cl3-H4
reaction energy: +18.8 ± 0.6 kcal/mol
barrier: 53.3 ± 0.6 kcal/mol

reactant: CSC[C@@H](C)[C@H:1]([CH3:2])[Cl:3]
product: CSCC(C)[CH:1]=[CH2:2].[ClH:3]
bonds: broken C1-Cl3, C2-H4; formed Cl3-H4
reaction energy: +21.3 ± 0.6 kcal/mol
barrier: 58.5 ± 0.6 kcal/mol

reactant: CSC[C@@H:1]([CH3:2])[C@H:3](C)[Cl:4]
product: CSC[CH:1]([CH:3](C)[CH3:2])[Cl:4]
bonds: broken C1-C2, C3-Cl4; formed C1-Cl4, C2-C3
reaction energy: +1.2 ± 0.6 kcal/mol
barrier: 71.2 ± 0.6 kcal/mol

reactant: C[C@H](Cl)[C@H:3](C)[CH2:2][S:1]C
product: CC(Cl)[C:3](C)=[CH2:2].C[SH:1]
bonds: broken S1-C2, C3-H4; formed S1-H4
reaction energy: +21.8 ± 0.6 kcal/mol
barrier: 77.0 ± 2.1 kcal/mol

* * *

reactant: CO[C@H:1](F)[C@:2](F)(C=O)[N:3]=O
product: CO/[C:1](F)=[C:2](/F)C=O.O=[NH:3]
bonds: broken C1-H4, C2-N3; formed N3-H4
reaction energy: +28.6 ± 2.1 kcal/mol
barrier: 51.6 ± 0.7 kcal/mol

reactant: CO[C@H:1]([F:2])[C@:3](F)(C=O)[N:4]=O
product: CO[CH:1]([C:3](F)(C=O)[F:2])[N:4]=O
bonds: broken C1-F2, C3-N4; formed C1-N4, F2-C3
reaction energy: +2.2 ± 0.7 kcal/mol
barrier: 64.1 ± 2.1 kcal/mol

reactant: O=C[C@](F)(N=O)[C@H:3]([O:2][CH3:1])[F:4]
product: O=CC(F)(N=O)[CH:3]=[O:2].[CH3:1][F:4]
bonds: broken C1-O2, C3-F4; formed C1-F4
reaction energy: +16.4 ± 0.7 kcal/mol
barrier: 77.8 ± 0.7 kcal/mol

reactant: O=C[C@](F)(N=O)[C@@H:3](F)[O:2][CH3:1]
product: O=CC(F)(N=O)[C:3](F)=[O:2].[CH4:1]
bonds: broken C1-O2, C3-H4; formed C1-H4
reaction energy: -3.0 ± 0.7 kcal/mol
barrier: 103.6 ± 0.7 kcal/mol

* * *

reactant: C/C([OH:1])=[C:2](\P)Br.FC1([CH:4]=[CH2:3])CN1
product: CC(=[O:1])[C@@:2](P)(Br)[C@@H:4]([C@]1(F)CN1)[CH3:3]
bonds: broken O1-H5; formed C2-C4, H5-C3
reaction energy: -27.6 ± 0.8 kcal/mol
barrier: 34.5 ± 0.8 kcal/mol

reactant: C/C(=C(\P)Br)[OH:1].FC1([CH:3]=[CH2:2])CN1
product: C/C(=C(\P)Br)[O:1][C@H:3]([C@]1(F)CN1)[CH3:2]
bonds: broken O1-H4; formed O1-C3, H4-C2
reaction energy: -13.3 ± 0.8 kcal/mol
barrier: 55.6 ± 0.8 kcal/mol

reactant: C/C([OH:1])=[C:2](\P)Br.C=CC1(F)CN1
product: C=CC1(F)CN1.CC(=[O:1])[CH:2](P)Br
bonds: broken O1-H3; formed C2-H3
reaction energy: -3.5 ± 0.8 kcal/mol
barrier: 63.7 ± 0.8 kcal/mol

reactant: C/C(O)=C(/Br)[PH2:1].FC1([CH:3]=[CH2:2])CN1
product: C/C(O)=C(/Br)[PH:1][CH2:2][CH2:3]C1(F)CN1
bonds: broken P1-H4; formed P1-C2, H4-C3
reaction energy: -26.8 ± 0.8 kcal/mol
barrier: 67.7 ± 1.0 kcal/mol

* * *

reactant: C[C:1]1=[N:2][O:3]C=C[CH:4]1C
product: C/[CH:4]=C\C=[O:3].C[C:1]#[N:2]
bonds: broken C1-C4, N2-O3
reaction energy: -18.1 ± 0.6 kcal/mol
barrier: 26.2 ± 0.6 kcal/mol

reactant: CC1=[N:1][O:2]C=C[CH:3]1C
product: CC(=[NH:1])/[C:3](C)=C\C=[O:2]
bonds: broken N1-O2, C3-H4; formed N1-H4
reaction energy: -24.3 ± 0.6 kcal/mol
barrier: 58.7 ± 2.1 kcal/mol

reactant: CC1C=CO[N:2]=C1[CH3:1]
product: CC1C=CO[NH:2]C1=[CH2:1]
bonds: broken C1-H3; formed N2-H3
reaction energy: +14.6 ± 0.6 kcal/mol
barrier: 67.5 ± 0.6 kcal/mol

reactant: C[C:1]1=[N:2]O[CH:3]=C[CH:4]1C
product: C[C@H:1]1[N:2]2O[C@H:3]2C=[C:4]1C
bonds: broken C4-H5; formed C1-H5, N2-C3
reaction energy: +14.7 ± 0.6 kcal/mol
barrier: 73.9 ± 0.6 kcal/mol

* * *

reactant: C[NH:1][CH:2]1[NH:3]CC(=O)O[N:4]1C#N
product: C/[N:1]=[CH:2]/[NH2+:3]CC(=O)O[N:4]=C=[N-]
bonds: broken N1-H5, C2-N4; formed N3-H5
reaction energy: +39.0 ± 0.8 kcal/mol
barrier: 54.7 ± 0.8 kcal/mol

reactant: C[NH:1][CH:2]1[NH:3]CC(=O)O[N:4]1C#N
product: C/[N:1]=[CH:2]/[NH:3]CC(=O)O[NH:4]C#N
bonds: broken N1-H5, C2-N4, N3-H6; formed N3-H5, N4-H6
reaction energy: -3.4 ± 0.8 kcal/mol
barrier: 66.1 ± 0.8 kcal/mol

reactant: CNC1N[CH2:1]C(=[O:2])ON1C#N
product: CNC1N[CH:1]=C([OH:2])ON1C#N
bonds: broken C1-H3; formed O2-H3
reaction energy: +15.9 ± 0.8 kcal/mol
barrier: 75.5 ± 0.8 kcal/mol

* * *

reactant: CC1=C(ON)[C:1](=S)[CH2:2]1
product: CC(C(ON)=[C:1]=S)=[CH2:2]
bonds: broken C1-C2
reaction energy: +8.0 ± 0.6 kcal/mol
barrier: 32.8 ± 0.6 kcal/mol

reactant: NOC1=C([CH3:1])CC1=[S:2]
product: NOC1=C([SH:2])CC1=[CH2:1]
bonds: broken C1-H3; formed S2-H3
reaction energy: +7.2 ± 0.6 kcal/mol
barrier: 55.4 ± 0.6 kcal/mol

reactant: CC1=C(ON)C(=[S:1])[CH2:2]1
product: CC1=C(ON)C([SH:1])=[CH:2]1
bonds: broken C2-H3; formed S1-H3
reaction energy: +41.6 ± 0.6 kcal/mol
barrier: 81.5 ± 0.6 kcal/mol

* * *

reactant: BrCO[CH:2]=[CH2:1].C[C:3]1=C([NH:4]P)C1
product: C[C@@:3]1([C@@H:2](OCBr)[CH3:1])C/C1=[N:4]\P
bonds: broken N4-H5; formed C1-H5, C2-C3
reaction energy: -38.7 ± 0.8 kcal/mol
barrier: 33.1 ± 0.8 kcal/mol

reactant: BrCO[CH:2]=[CH2:1].PN[C:4]1=C([CH3:3])C1
product: PN[C@:4]1([C@@H:2](OCBr)[CH3:1])CC1=[CH2:3]
bonds: broken C3-H5; formed C1-H5, C2-C4
reaction energy: -35.0 ± 0.8 kcal/mol
barrier: 37.4 ± 0.8 kcal/mol